Easiest reactions found, calculated (electronic energies, gas phase; products apart; ±0.6 kcal/mol)

Reactions of CC(=O)CC[Si](C)(C)Cl
  CC1(Cl)CC[Si](C)(C)O1   barrier 31.4 kcal/mol; reaction energy 0.7 kcal/mol
  C=C(O)CC[Si](C)(C)Cl   barrier 69.5 kcal/mol; reaction energy 12.2 kcal/mol  ([1,3] hydrogen shift)
  C[C@@]1(O)CC[Si@@](C)(Cl)C1   barrier 80.4 kcal/mol; reaction energy 2.1 kcal/mol
  C.C[Si]1(Cl)CCC(=O)C1   barrier 88.5 kcal/mol; reaction energy 9.7 kcal/mol  (loss of methane)
  C=C=O.CC[Si](C)(C)Cl   barrier 91.8 kcal/mol; reaction energy 29.2 kcal/mol  (loss of ketene)